Easiest reactions found, calculated (gas phase, electronic energies; from a machine-learned potential, ±0.03 eV)

**CNC(C#CNS)=C(C)C**

| product | barrier (eV) | reaction energy (eV) |
|---|---|---|
| C=C(C)C(=C=CNS)NC | 1.61 | -0.29 |
| CNC(C=C=[NH+][S-])=C(C)C | 1.68 | +0.08 |